Addition, calculated (gas phase, electronic energies; relative to separate molecules; closed-shell steps only)

barrier, reaction energy in kcal/mol
- CP(C)c1ccccn1.[SiH4] → CP(C)C1=CCC=CN1[SiH3]: 51.4 ± 0.7, -9.8 ± 0.7
- C=P(C)(C)C.CC(=O)c1ccccn1 → C=C(OP(C)(C)(C)C)c1ccccn1: 10.7 ± 1.0, -13.9 ± 1.0
- C=COC.NCc1ccccn1 → C=COCC1(CN)C=CCC=N1: 72.5 ± 0.9, 6.8 ± 0.8
- CBC.c1ccc(C2CO2)nc1 → CB(C)[C@@H]1C=CCC([C@H]2CO2)=N1: 38.6 ± 0.8, -2.2 ± 0.8
- CC#Cc1ccccn1.[SiH4] → CC=C=C1N=CC=CC1[SiH3]: 47.0 ± 0.7, 2.7 ± 0.7
- C=C/C=C\N=N.F/C=C1\NCS1 → C=C/C=C\N(N)C(F)C1=NCS1: 15.8 ± 0.9, -26.5 ± 0.8
- CC(=O)Oc1ccccn1.[SiH4] → CC(=O)OC1=CCC=CN1[SiH3]: 54.6 ± 0.8, -9.6 ± 0.8
- C=C/C=C(/N)Cl.COCO → COCOC(C)/C=C(/N)Cl: 48.1 ± 0.7, -12.8 ± 0.7
- Fc1ccc(-c2ccccn2)cc1.[SiH4] → Fc1ccc(C2=NCC=CC2[SiH3])cc1: 41.4 ± 1.0, 1.7 ± 1.0
- C1=CCC=C1.FCc1ccccn1 → FCC1(C2C=CC=C2)C=CCC=N1: 57.8 ± 2.2, 9.8 ± 0.9
- CC#Cc1ccccn1.CC(=O)O → C=C=C(c1ccccn1)C(C)(O)O: 42.9 ± 0.9, 0.2 ± 0.9
- OCc1ccccn1.[SiH4] → OCC1=NCC=CC1[SiH3]: 41.3 ± 0.7, -0.1 ± 0.6
- Br.N#Cc1ccccn1 → N=C(Br)c1ccccn1: 31.0 ± 0.7, -4.2 ± 0.7
- Br.FC(F)c1ccccn1 → FC(F)C1(Br)C=CCC=N1: 37.5 ± 0.8, 13.0 ± 0.8
- BO.FC(F)(F)c1ccccn1 → OBC1C=CCC(C(F)(F)F)=N1: 43.5 ± 0.8, -3.0 ± 0.8